Computed reactions, easiest found (electronic energies, gas phase; products apart; closed-shell steps only; machine-learned potential, ±0.6 kcal/mol)

CCC(N)(C#N)CF

| product | barrier (kcal/mol) | reaction energy (kcal/mol) |
|---|---|---|
| CC/C(C#N)=C\F.N | 76 | 14 |
| C/C=C(\C#N)CF.N | 80 | 14 |
| CCCC(=N)C#N.F | 80 | 8 |